Easiest computed reactions found for CC(=O)[SiH2]Cl, by partner (gas phase, electronic energies; reactants and products apart; from a machine-learned potential, ±0.6 kcal/mol)

- pyrrole → C[C@@]1([SiH2]Cl)O[C@@H]2C=C[C@H]1N2 (barrier 26.0 kcal/mol, reaction energy 10.6 kcal/mol)
- acetic acid → CC(=O)OC(C)(O)[SiH2]Cl (barrier 8.2 kcal/mol, reaction energy -13.0 kcal/mol)
- ethanol → CCOC(C)(O)[SiH2]Cl (barrier 30.7 kcal/mol, reaction energy -12.0 kcal/mol)
- phosphaethene → C=C(OPC)[SiH2]Cl (barrier 21.9 kcal/mol, reaction energy -28.3 kcal/mol)
- cyclopentadiene → C[C@@]1([SiH2]Cl)O[C@H]2C=C[C@@H]1C2 (barrier 19.0 kcal/mol, reaction energy -10.4 kcal/mol)
- trimethylamine → C[C-](O)[SiH](Cl)[N+](C)(C)C (barrier 42.7 kcal/mol, reaction energy 15.6 kcal/mol)
- hydrogen chloride → CC(=O)[SiH](Cl)Cl.[H][H] (barrier 38.0 kcal/mol, reaction energy -19.5 kcal/mol)
- dimethylborane → CB(C)[SiH](Cl)C(C)=O.[H][H] (barrier 14.6 kcal/mol, reaction energy 5.7 kcal/mol)
- pyridine → CC(=O)[Si@@H](Cl)[C@H]1C=CCN=C1 (barrier 38.0 kcal/mol, reaction energy -0.8 kcal/mol)
- hydrazine → CC(O)(NN)[SiH2]Cl (barrier 25.0 kcal/mol, reaction energy -17.2 kcal/mol)